Calculated reactions (gas phase, no zero-point energy; reactants and products apart; closed-shell steps only)

C/N=C(/C[CH:2]=[CH2:1])C(=[O:3])[SH:4] → C/N=C1/C[CH:2]([CH3:1])[O:3]C1=[S:4] (rearrangement): broken S4–H5; formed C1–H5, C2–O3; Ea = 176 ± 3 kJ/mol   energy change -47 ± 3 kJ/mol

C=CC/[C:1](=N/C)[C:2](=O)[SH:3] → C=CC/[CH:1]=N/C.O=[C:2]=[S:3] (fragmentation): broken C1–C2, S3–H4; formed C1–H4; Ea = 274 ± 3 kJ/mol   energy change -41 ± 3 kJ/mol

CC(Br)C([O:2][C:1](C)=S)=[S:3] → CC(Br)C(=[O:2])[S:3][C:1](C)=S ([1,3] shift of a group): broken C1–O2; formed C1–S3; Ea = 83 ± 3 kJ/mol   energy change -44 ± 3 kJ/mol

CC(Br)C([O:3][C:2](=S)[CH3:1])=[S:4] → CC(Br)C(=[O:3])[SH:4].S=[C:2]=[CH2:1] (fragmentation): broken C1–H5, C2–O3; formed S4–H5; Ea = 158 ± 3 kJ/mol   energy change 75 ± 3 kJ/mol

CC(=S)OC(=S)[CH:1]([CH3:2])[Br:3] → CC(=S)OC(=S)[CH:1]=[CH2:2].[BrH:3] (loss of hydrogen bromide): broken C1–Br3, C2–H4; formed Br3–H4; Ea = 233 ± 9 kJ/mol   energy change 82 ± 3 kJ/mol

CC(Br)C(=S)OC([CH3:1])=[S:2] → CC(Br)C(=S)OC(=[CH2:1])[SH:2] ([1,3] hydrogen shift): broken C1–H3; formed S2–H3; Ea = 260 ± 3 kJ/mol   energy change 31 ± 3 kJ/mol

COC[NH:3]C=[O:4].N/C=N\O[CH:1]=[O:2] → COC/[N:3]=C\[O:4][CH:1](O/N=C\N)[OH:2] (addition): broken N3–H5; formed C1–O4, O2–H5; Ea = 193 ± 4 kJ/mol   energy change 63 ± 4 kJ/mol

COC[NH:3]C=O.N/C=N\O[CH:1]=[O:2] → COC[N:3](C=O)[CH:1](O/N=C\N)[OH:2] (addition): broken N3–H4; formed C1–N3, O2–H4; Ea = 221 ± 4 kJ/mol   energy change -7 ± 4 kJ/mol

CC[C@@H](O[NH2:1])[C@H](N)[CH:2]=[O:3] → CC[C@H]1O[NH:1][C@@H:2]([OH:3])[C@H]1N (rearrangement): broken N1–H4; formed N1–C2, O3–H4; Ea = 150 ± 3 kJ/mol   energy change -25 ± 3 kJ/mol

CC[C@@H](ON)[C@H]([NH2:1])[CH:2]=[O:3] → CC[C@@H](ON)[C@@H]1[NH:1][C@H:2]1[OH:3] (rearrangement): broken N1–H4; formed N1–C2, O3–H4; Ea = 283 ± 3 kJ/mol   energy change 89 ± 3 kJ/mol

CC[C@@H](ON)[C@H:1](N)C=[O:2] → CCC(ON)/[C:1](N)=C\[OH:2] ([1,3] hydrogen shift): broken C1–H3; formed O2–H3; Ea = 313 ± 3 kJ/mol   energy change 26 ± 3 kJ/mol

C1=CC(C=[CH2:1])=C([NH2:2])C1 → C1=C/C(=C/[CH3:1])C(=[NH:2])C1 ([1,5] hydrogen shift): broken N2–H3; formed C1–H3; Ea = 123 ± 2 kJ/mol   energy change -10 ± 2 kJ/mol

C=CC1=[C:1](N)[CH2:2]C=C1 → C=CC1=CC=[CH:2][CH:1]1N ([1,5] hydrogen shift): broken C2–H3; formed C1–H3; Ea = 143 ± 2 kJ/mol   energy change 28 ± 2 kJ/mol

C=CC1=C(N)[CH2:1][CH:2]=C1 → C=CC1=C[CH2:2][CH:1]=C1N ([1,5] hydrogen shift): broken C1–H3; formed C2–H3; Ea = 143 ± 2 kJ/mol   energy change 5 ± 2 kJ/mol

C=CC1=C([NH2:1])C[CH:2]=C1 → C=CC1=C[CH2:2]CC1=[NH:1] ([1,5] hydrogen shift): broken N1–H3; formed C2–H3; Ea = 352 ± 2 kJ/mol   energy change -12 ± 2 kJ/mol

COCC1(C)C(C)=N[CH2:3][S:2][CH2:1]1 → COCC(C)(/C(C)=N\[CH:3]=[S:2])[CH3:1] (rearrangement): broken C1–S2, C3–H4; formed C1–H4; Ea = 346 ± 9 kJ/mol   energy change 48 ± 3 kJ/mol

CC1=NCSCC1(C)[CH2:3][O:2][CH3:1] → CC1=NCSCC1(C)[CH:3]=[O:2].[CH4:1] (loss of methane): broken C1–O2, C3–H4; formed C1–H4; Ea = 372 ± 9 kJ/mol   energy change 2 ± 3 kJ/mol

COC[C:1]1(C)C(C)=N[CH2:3]S[CH2:2]1 → COC/[C:1](C)=C(C)\N=[CH:3]/S[CH3:2] (rearrangement): broken C1–C2, C3–H4; formed C2–H4; Ea = 465 ± 3 kJ/mol   energy change 72 ± 3 kJ/mol

C=C1C(C)CN[C:2](C[SH:3])=[CH:1]1 → C=C1[C@@H](C)CN[C@:2]2(C[S:3]2)[CH2:1]1 (rearrangement): broken S3–H4; formed C1–H4, C2–S3; Ea = 166 ± 3 kJ/mol   energy change 20 ± 3 kJ/mol

CC1C[NH:2]C(CS)=CC1=[CH2:1] → CC1C[N:2]=C(CS)C=C1[CH3:1] ([1,5] hydrogen shift): broken N2–H3; formed C1–H3; Ea = 301 ± 3 kJ/mol   energy change -6 ± 3 kJ/mol

SCC1=C[C:2](=[CH2:1])C([CH3:3])CN1 → SCC1=C[C@:2]2([CH3:1])[C@H](CN1)[CH2:3]2 (rearrangement): broken C3–H4; formed C1–H4, C2–C3; Ea = 323 ± 9 kJ/mol   energy change 53 ± 3 kJ/mol

C=C1C=[C:1]([CH2:2][SH:3])NCC1C → C=C1C=[CH:1]NCC1C.[CH2:2]=[S:3] (fragmentation): broken C1–C2, S3–H4; formed C1–H4; Ea = 481 ± 3 kJ/mol   energy change 134 ± 3 kJ/mol

C=C1CC(F)(C(Cl)=[C:1]=[O:2])C[NH:3]1 → C=C1CC2(F)C[N:3]1[C:1]([OH:2])=C2Cl (rearrangement): broken N3–H4; formed C1–N3, O2–H4; Ea = 186 ± 3 kJ/mol   energy change 20 ± 3 kJ/mol

O=[C:3]=[C:2](Cl)C1(F)CC(=[CH2:1])[NH:4]C1 → O=[C:3]1[CH2:1]C2=[N:4]C[C@@](F)(C2)[C@H:2]1Cl (rearrangement): broken N4–H5; formed C1–C3, C2–H5; Ea = 215 ± 3 kJ/mol   energy change -4 ± 3 kJ/mol

C=C1NC[C:2](C(Cl)=C=O)([F:3])[CH2:1]1 → C=C1NC[C:2](C(Cl)=C=O)=[CH:1]1.[FH:3] (loss of hydrogen fluoride): broken C1–H4, C2–F3; formed F3–H4; Ea = 224 ± 3 kJ/mol   energy change 25 ± 3 kJ/mol

C=C1C[C:1](C(Cl)=C=O)([F:2])[CH2:3]N1 → C=C1C[C:1](C(Cl)=C=O)=[CH:3]N1.[FH:2] (loss of hydrogen fluoride): broken C1–F2, C3–H4; formed F2–H4; Ea = 234 ± 3 kJ/mol   energy change 33 ± 3 kJ/mol

O=[C:4]=[C:3](Cl)C1(F)CNC(=[CH2:1])[CH2:2]1 → O=[C:4]1[CH2:1]C2=[CH:2][C@](F)(CN2)[C@@H:3]1Cl (rearrangement): broken C2–H5; formed C1–C4, C3–H5; Ea = 287 ± 3 kJ/mol   energy change 64 ± 3 kJ/mol

O=C=C(Cl)C1(F)CC(=[CH2:1])[NH:2]C1 → O=C=C(Cl)C1(F)CC([CH3:1])=[N:2]C1 (rearrangement): broken N2–H3; formed C1–H3; Ea = 311 ± 3 kJ/mol   energy change -37 ± 3 kJ/mol